Computed reactions, easiest found (gas phase, electronic energies; ±0.5 kcal/mol)

From C[C@H]1C=C(Cl)[C@H]1F

| product | barrier (kcal/mol) | reaction energy (kcal/mol) |
|---|---|---|
| C/C=C\C(Cl)=C\F | 34.8 | -3.2 |
| F[C@@H]1[C@@H](Cl)[C@@H]2C[C@H]12 | 83.2 | +4.6 |